Computed reactions and their energies (electronic energies, gas phase; reactants and products apart; from a machine-learned potential, ±0.03 eV)

reaction, reaction energy (eV)
BO.O=S(=O)(Cl)CBr >> O=[SH](Cl)(CBr)OBO  0.13
BO.O=S(=O)(Cl)CBr >> Cl.O=S(CBr)OBO  -1.82
BO.O=S(=O)(Cl)CBr >> BOS(=O)(O)(Cl)CBr  1.58
BO.O=S(=O)(Cl)CBr >> BOS(=O)(=O)CBr.Cl  -0.13